Isomers, calculated energies in kcal/mol (gas phase, electronic energies; best shapes found)

N=CC(=[NH2+])[BH2-]C1=NC1 < C[N+]#C[BH2-]NC1C=N1 < [BH2-]([NH2+]C1C=N1)C1=NC1 < [BH2-]1[NH2+][C@@H]2N[C@@H]2N2C=C12 < [CH]/N=C\[NH2+][BH2-]C1=NC1
0.0, 1.2 ± 0.6, 18.8 ± 0.6, 33.8 ± 0.6, 36.9 ± 0.6

C=C/C(O)=N/C(N)C=N < C=C/C(O)=N\C(N)=C\N < C=CC(=O)N1[C@H](N)[C@@H]1N < C#C/C(O)=N\C(N)CN < C=C=C(O)NC(N)C=N < C=C=C(O)N1[C@H](N)[C@@H]1N
0.0, 2.6 ± 0.6, 11.0 ± 0.6, 26.7 ± 0.6, 32.2 ± 0.6, 46.1 ± 0.6

C=C1CC=C(C(C)=O)N=C1F < CC(=O)[C@@H]1N=C(F)C2=C[C@@H]1C2 < CC(=O)C1=NC(F)=C2CC1C2
0.0, 67.2 ± 2.1, 70.2 ± 2.1

S[C@@H]1CO[SiH2][C@H]1S < O=C[C@@H](S)[C@@H]([SiH3])S < O/C=C(/S)C([SiH3])S < O[C@@H]1S[C@H]([SiH3])[C@@H]1S < O[C@H]1S[C@H]1[C@@H]([SiH3])S
0.0, 33.3 ± 0.5, 39.3 ± 0.5, 39.7 ± 0.5, 41.0 ± 0.5

CO[C@@]1(C)NC(=N)[C@H]1N < CC1(C)ONC(=N)C1N < C=C(C)C(N)C(=N)NO
0.0, 11.0 ± 0.6, 21.8 ± 0.6

CC(C)/C(C=O)=N/N < CC(/C=N/N)CC=O < C[C@@H]1C[C@H](O)/C1=N\N < CC1=C(NN)C(O)C1
0.0, 3.8 ± 0.6, 15.6 ± 0.6, 24.7 ± 0.6